Computed reactions and their energies (gas phase, electronic energies; reactants and products apart; closed-shell steps only; from a machine-learned potential, ±3 kJ/mol)

Start: N#CP1C2=CC21.O=NC#CF
* N#C/C(F)=N\C(=O)P1C2=CC21, energy change -483 kJ/mol


Start: N[C@@H]1C[C@@H](CF)[C@@H](Cl)C1
* Cl.N[C@H]1C=C[C@H](CF)C1, energy change 77 kJ/mol  (loss of hydrogen chloride)
* C=C1C[C@@H](N)C[C@@H]1Cl.F, energy change 51 kJ/mol  (loss of hydrogen fluoride)
* FC[C@@H]1CC=C[C@@H]1Cl.N, energy change 61 kJ/mol  (loss of ammonia)
* FC[C@@H]1C=CC[C@@H]1Cl.N, energy change 67 kJ/mol  (loss of ammonia)
* C[C@@H](CF)[C@@H](Cl)CC=N, energy change 54 kJ/mol
* C[C@H](Cl)[C@H](CF)CC=N, energy change 52 kJ/mol


Start: CC(=S)C(=O)S.ClCC1C=N1
* CC(=S)C(=S)O[C@@H]1N[C@H]1CCl, energy change -80 kJ/mol  (addition)